Calculated barriers (gas phase, electronic energies; relative to separate molecules; machine-learned potential, ±1.7 kJ/mol)

Reactions of C=C=CC(C)=O.C=CC=C

| product | barrier (kJ/mol) | kind |
|---|---|---|
| C=C1CC=CCC1C(C)=O | 90 | [4+2] cycloaddition |
| C=CC1CC(=C)C=C(C)O1 | 107 | [4+2] cycloaddition |


Reactions of C=C=CC(=O)O.C=CC=C

| product | barrier (kJ/mol) | kind |
|---|---|---|
| C=C1CC=CCC1C(=O)O | 80 | [4+2] cycloaddition |
| C=C=CC1(O)CC=CCO1 | 174 | [4+2] cycloaddition |


Reactions of C=C=CCC=C.C=CC=C

| product | barrier (kJ/mol) | kind |
|---|---|---|
| C=CCC1CC=CCC1=C | 106 | [4+2] cycloaddition |
| C=C=C/C=C/CCCC=C | 140 | addition |
| C=C=C/C=C/CC(C)C=C | 148 | addition |
| C=CCC#CCC(C)C=C | 156 | addition |